Lowest calculated barriers found (electronic energies, gas phase; reactants and products apart; from a machine-learned potential)

reaction, barrier, reaction energy (kJ/mol)
C[C@@H]1N[C@]1(C)C(F)=C=S>>C/C=N/C(C)=C(/F)C=S  193 ± 9  -113 ± 3
C[C@@H]1N[C@]1(C)C(F)=C=S>>C=CN/C(C)=C(\F)C=S  212 ± 3  -112 ± 3
C[C@@H]1N[C@]1(C)C(F)=C=S>>C[C@]12N[C@H]1CC(S)=C2F  226 ± 3  -107 ± 3
C[C@@H]1N[C@]1(C)C(F)=C=S>>CC1=NC1C.FC#CS  263 ± 3  223 ± 3
C[C@@H]1N[C@]1(C)C(F)=C=S>>C=CC(C)(N)C(F)=C=S  290 ± 3  -29 ± 3
O=N/N=C(\Br)CO>>N#CCO.O=NBr  58 ± 2  -16 ± 2
O=N/N=C(\Br)CO>>OCC1(Br)N=NO1  156 ± 3  9 ± 2
CN(O)C#CCN1CO1>>CN(O)C#CCNC=O  155 ± 9  -285 ± 3
CN(O)C#CCN1CO1>>CN(O)C#C/C=N/CO  188 ± 3  -200 ± 3
CN(O)C#CCN1CO1>>CN=C=C(O)CN1CO1  203 ± 9  -191 ± 3
ClC1=CCCS1.NC1C/C1=N\O>>N[C@@H]1C[C@@]1(N=O)[C@]1(Cl)CCCS1  148 ± 4  -118 ± 4
ClC1=CCCS1.NC1C/C1=N\O>>O/N=C1\C[C@@H]1N[C@@]1(Cl)CCCS1  221 ± 4  -98 ± 4
C#CN(C)OCCl>>C=C=NC.O=CCl  96 ± 2  -199 ± 2
C#CN(C)OCCl>>C=O.CN=C=CCl  141 ± 2  -124 ± 2
CC=C=NC(C)(C)N>>CC(C)=N.CCC#N  100 ± 3  -43 ± 2
CC=C=NC(C)(C)N>>C=C(C)N.CCC#N  132 ± 2  -26 ± 2
CC=C=NC(C)(C)N>>CC(C#N)C(C)(C)N  192 ± 2  -112 ± 2
CC=C=NC(C)(C)N>>CC(C)=N.CC=C=N  196 ± 2  72 ± 2
CC(S)=C=C(N)NCO>>C/C(S)=C\C(=N)N.C=O  81 ± 3  -13 ± 3
CC(S)=C=C(N)NCO>>CC([S-])=C=C(N)[NH2+]CO  140 ± 3  123 ± 3
CC(S)=C=C(N)NCO>>C/C(S)=C/C(N)=N/CO  175 ± 3  -99 ± 3
CC(S)=C=C(N)NCO>>C=O.CC(S)=C=C(N)N  200 ± 3  84 ± 3
CC(S)=C=C(N)NCO>>C=NC(N)=C=C(C)S.O  239 ± 3  71 ± 3
C=NCC1(CC)OCN1NC>>C=NC/C(CC)=N/NC.C=O  173 ± 3  0 ± 3
C=NCC1(CC)OCN1NC>>C=NCC(=O)CC.C=NNC  179 ± 3  -31 ± 3
C=NCC1(CC)OCN1NC>>C/C=C1/OCN1NC.C=NC  261 ± 3  98 ± 3
[BH3-][S+]=C=NCc1ccncc1>>[BH3-][S+](C#N)C1C=NC=CC1=C  161 ± 3  119 ± 3
COC1(/C(C)=N\S)CS1>>CO/C(CS)=C(\C)N=S  112 ± 3  35 ± 9
CC(Br)C#CCN>>CC=C=C(Br)CN  192 ± 2  -5 ± 2
CC(Br)C#CCN>>Br.C=CC#CCN  216 ± 2  79 ± 2
CC(Br)C#CCN>>CC(Br)=C=[C-]C[NH3+]  249 ± 2  228 ± 2
CC(Br)C#CCN>>NCC#CCCBr  297 ± 2  1 ± 2
CC(Br)C#CCN>>C#CC(C)Br.C=N  332 ± 2  105 ± 2
CC(Br)C#CCN>>CC(Br)/C=C1\CN1  375 ± 9  23 ± 2
C1=CNN1.O/N=C\S>>ON(C=S)C1CNN1  60 ± 2  -107 ± 2
C1=CNN1.O/N=C\S>>O=N[C@@H](S)[C@H]1CNN1  112 ± 2  -31 ± 2
C1=CNN1.O/N=C\S>>ON[C@@H](S)[C@@H]1C=NN1  125 ± 2  -81 ± 2